[1,4] hydrogen shift, calculated (electronic energies, gas phase; closed-shell steps only; ±0.6 kcal/mol)

(barrier, reaction energy; kcal/mol)
C/N=C(C)\N=N/[C@H](Cl)[C@H](C)S>>C/N=C(C)\N=[NH+]/[C@H](Cl)[C@H](C)[S-]  28.9  +24.0
COC1(C=O)CCSC1=C=N>>COC1(C=O)CC[SH+][C-]1C#N  63.3  +20.6
OC1=CNC=CC1>>[O-]C1=C[NH+]=CCC1  87.2  +8.6
C#CN(O)C(C)=O>>C=C=[N+]([O-])C(C)=O  60.4  +11.9
NNC(=O)C(=O)CF>>[NH2+]=N/C([O-])=C(\O)CF  40.0  +30.0
C=C1C(=S)CCN1O>>CC1=[N+]([O-])CCC1=S  28.6  -16.9
CN=C=C=C(C)OC>>C=N[C]/C=C(\C)OC  63.7  +7.4
C=C=C=NC1CCC1>>C=C[C]N=C1CCC1  53.0  +6.1
CC(=C=CNO)CN>>C/C(=C/C=[NH+]\[O-])CN  22.7  -20.5
CCCN=C=C=NO/C=C\N>>CC/C=N\[C]/C=N\O/C=C\N  45.7  -2.3